Loss of methane, calculated (electronic energies, gas phase; products apart, ions in contact; closed-shell steps only)

reaction energy in kcal/mol
CC([OH2+])c1ccc(Cl)cc1>>C.[OH+]=Cc1ccc(Cl)cc1  1.2 ± 0.7
CCCOC(C)(O)CN>>C.CCCOC(=O)CN  -0.7 ± 0.6
CC(O)C=C=N>>C.N=C=CC=O  6.7 ± 0.4
CS[C@@H](O)[Si@](C)(O)S>>C.CSC(O)[Si](=O)S  41.6 ± 0.6
CC(C)C(C)[OH2+]>>C.CC(C)C=[OH+]  10.1 ± 0.2
C/C=[S+]/C>>C.CC#[S+]  19.7 ± 0.3
CC1(C)CCC([SiH3])C=N1>>C.CC1=NC=C([SiH3])CC1  13.7 ± 0.6
CC(C)=C=C(S)/N=C/F>>C.CC#CC(=S)/N=C/F  13.2 ± 0.6